Ring closure (ring of 3), calculated barrier and reaction energy (electronic energies, gas phase; closed-shell steps only)

(barrier, reaction energy; kJ/mol)
CC(=O)OCCCCC=[N+]=[N-] | CC(=O)OCCCCC1N=N1 | 201 ± 9 | 32 ± 3
[N-]=[N+]=CCCCCCl | ClCCCCC1N=N1 | 199 ± 9 | 30 ± 2
CCN([S+]=O)/C(N)=C\[O-] | CCN1S(=O)C1(N)C=O | 96 ± 9 | 20 ± 3
BC(O)B(C=C)C(=C)N | C=CB(C(=C)N)C1[BH2-][OH+]1 | 29 ± 3 | -39 ± 3
CC#CC1=CC([O-])=C2[S+]3OC123 | CC#C[C-]1C2OC2=C2[S+]3OC213 | 278 ± 3 | 277 ± 3